Computed activation energies (gas phase, electronic energies; relative to separate molecules; from a machine-learned potential, ±0.8 kcal/mol)

CO/C=C/[CH:4]=[CH2:3].O=S(Cl)([CH2:1]O)=[O:2]>>CO/C=C/[CH:4]([O:2]S(=O)(Cl)=[CH:1]O)[CH3:3]
broken C1-H5; formed O2-C4, H5-C3
barrier 48.6 kcal/mol

C=C/[CH:3]=[CH:4]/OC.O=S(Cl)([CH2:1]O)=[O:2]>>C=C[CH2:3][CH:4](OC)[O:2]S(=O)(Cl)=[CH:1]O
broken C1-H5; formed O2-C4, H5-C3
barrier 49.2 kcal/mol

CO/C=C/[CH:4]=[CH2:3].O=S(Cl)([CH2:1]O)=[O:2]>>CO/C=C/[CH2:4][CH2:3][O:2]S(=O)(Cl)=[CH:1]O
broken C1-H5; formed O2-C3, H5-C4
barrier 71.8 kcal/mol

Br[C:4](C1CO1)=[O:3].O[CH:1]=C=C=[CH:2]P>>O[C@@H:1]1C#C[C@H:2](P)[C@:4](Br)([C@@H]2CO2)[O:3]1
formed C1-O3, C2-C4
barrier 27.8 kcal/mol

BrC(=[O:3])[CH:4]1CO1.OC=[C:1]=[C:2]=CP>>O/C=[C:1](/[CH:2]=C\P)[O:3]/C(Br)=[C:4]1\CO1
broken C4-H5; formed C1-O3, C2-H5
barrier 51.9 kcal/mol

O=C(Br)[CH:3]1CO1.O[CH:1]=C=C=[CH:2]P>>O=C(Br)[C@:3]1([C@@H:1](O)C#C[CH2:2]P)CO1
broken C3-H4; formed C1-C3, C2-H4
barrier 58.2 kcal/mol